Calculated reactions (gas phase, electronic energies; relative to separate molecules; from a machine-learned potential)

reactant: C=C=S.NC(CBr)N=O
product: C=C([S-])[N+](=O)C(N)CBr
barrier: 5.7 ± 0.6 kcal/mol

* * *

reactant: C=N[O+](CN)[BH-](C)CC(O)Cl
product: C=N.CB(CC(O)Cl)OCN
barrier: 54.2 ± 0.8 kcal/mol

* * *

reactant: C=C1OC12CCSS2
product: C=C([O-])C1=[S+]SCC1
barrier: 20.5 ± 2.1 kcal/mol

reactant: C=C1OC12CCSS2
product: C=C1SSCCC1=O
barrier: 46.5 ± 0.6 kcal/mol